Lowest calculated barriers found (gas phase, electronic energies; relative to separate molecules; closed-shell steps only; machine-learned potential)

Start: C=CCSP.CC(=N)C=C=O

| product | barrier (kcal/mol) | reaction energy (kcal/mol) |
|---|---|---|
| CC1=CC(=O)CC(CSP)N1 | 26.2 ± 0.8 | -48.5 ± 0.8 |
| CC(=N)CC(=O)C/C=C/SP | 35.0 ± 2.2 | -25.0 ± 0.8 |
| CC(=N)C#COCCCSP | 50.6 ± 0.8 | 17.1 ± 0.8 |


Start: C=C/N=C(N)/C(N)=C\C

| product | barrier (kcal/mol) | reaction energy (kcal/mol) |
|---|---|---|
| C=CN/C(N)=C(/N)C=C | 34.3 ± 0.6 | 7.7 ± 0.6 |
| C/C=N\C(=N)/C(N)=C\C | 36.1 ± 0.6 | 3.5 ± 0.6 |
| C=CN[C@]1(N)C(=N)[C@H]1C | 50.1 ± 0.6 | 33.9 ± 0.6 |


Start: CC[C@]1(C)CC[C@@]12CP2

| product | barrier (kcal/mol) | reaction energy (kcal/mol) |
|---|---|---|
| CCC1(C)CCCC1=P | 71.1 ± 2.1 | -17.4 ± 0.6 |